Isomers, calculated energies in kcal/mol (gas phase, no zero-point energy; best shapes found; ±0.6 kcal/mol)

| isomer | energy |
|---|---|
| BOC(C)C(F)(F)F | 0.0 |
| BOCCC(F)(F)F | 0.8 |
| [BH3-][O+]1CC1C(F)(F)F | 68.0 |
| [BH3-][O+]1CC(F)C1(F)F | 69.9 |

| isomer | energy |
|---|---|
| SC1CCC2(CC2)S1 | 0.0 |
| CCC(=S)CCC=S | 2.6 |
| CCC1(SC=S)CC1 | 9.1 |
| S=CCCC1(S)CC1 | 14.2 |
| S/C=C/CC1(S)CC1 | 16.3 |

| isomer | energy |
|---|---|
| CC1=C(C)CC(Br)C1 | 0.0 |
| C[C@H]1C=CC[C@@]1(C)Br | 3.9 |
| C[C@H]1[C@@H](C)C=C[C@H]1Br | 4.0 |

| isomer | energy |
|---|---|
| C=NC(=O)CO | 0.0 |
| N=CC(=O)CO | 0.3 |
| N=CC1(O)CO1 | 17.1 |
| OCC1(O)C=N1 | 30.6 |
| OCC1=NC1O | 30.8 |
| O[C@]12CO[C@H]1N2 | 42.2 |

| isomer | energy |
|---|---|
| CCC(=N)/C(C)=N/C | 0.0 |
| CCN(C)C(C)=C=N | 26.2 |
| C=[N+](CC)[C-](C)C=N | 30.5 |
| CCN(C)C1(C)C=N1 | 38.2 |

| isomer | energy |
|---|---|
| C=C1[C@H](F)CCN[C@H]1C | 0.0 |
| C[C@@H]1N2CC[C@@H](F)[C@@]12C | 10.6 |
| C=CC(F)CC/N=C/C | 14.9 |
| C=CC(=C)C(F)CCN | 15.3 |
| C=N[C@@H](C)C(=C)[C@@H](C)F | 16.9 |
| C[C@@H]1N[C@@H]2C[C@@H](F)[C@@]21C | 25.4 |
| C=C1[C@H](F)[CH-]C[NH2+][C@H]1C | 60.4 |